Computed reactions, easiest found (gas phase, electronic energies; relative to separate molecules; ±0.8 kcal/mol)

**NCC(F)[SiH3].O=C=C1CCO1**
* NCC(F)[SiH2]O/C=C1\CCO1, reaction energy -59.3 kcal/mol; activation energy 18.5 kcal/mol  (addition)
* O=C=C(CCO)NCC(F)[SiH3], reaction energy -37.1 kcal/mol; activation energy 53.4 kcal/mol
* CCC(=C=O)O[SiH2]C(F)CN, reaction energy -70.8 kcal/mol; activation energy 57.6 kcal/mol